Calculated reactions, lowest barriers found (electronic energies, gas phase; reactants and products apart; from a machine-learned potential, ±1.8 kJ/mol)

Start: C1=CC1.Cl

| product | barrier (kJ/mol) | reaction energy (kJ/mol) | kind |
|---|---|---|---|
| C=CCCl | 111 | -211 |  |
| ClC1CC1 | 150 | -182 | addition |
| C#CC.Cl | 150 | -99 |  |

Start: CC(=O)C1=CC1.Cl

| product | barrier (kJ/mol) | reaction energy (kJ/mol) | kind |
|---|---|---|---|
| C/C(O)=C1/CC1Cl | 108 | -95 | addition |
| CC(=O)C1(Cl)CC1 | 145 | -186 | addition |
| CC(=O)[C@H]1C[C@@H]1Cl | 148 | -187 | addition |

Start: CSC1=CC1.Cl

| product | barrier (kJ/mol) | reaction energy (kJ/mol) | kind |
|---|---|---|---|
| CSC1(Cl)CC1 | 51 | -163 | addition |
| CS[C@H]1C[C@@H]1Cl | 172 | -160 | addition |